Calculated relative energies of isomers, kcal/mol (electronic energies, gas phase; best shapes found; ±0.7 kcal/mol)

| isomer | energy |
|---|---|
| CCC1=CC(C#N)N(C)N1 | 0.0 |
| CCC#CC(C#N)N(C)N | 29.8 |
| CCC#C[C-](C#N)[NH+](C)N | 58.6 |